Easiest reactions found, calculated (gas phase, electronic energies; relative to separate molecules; products apart, ions in contact)

Reactions of CC#CN=C=C=NOC
- C=O.CC#C/N=C/C#N: ΔE -57 ± 1 kcal/mol; barrier 16 ± 1 kcal/mol
- C=C=C=NC=C=NOC: ΔE -5 ± 1 kcal/mol; barrier 70 ± 1 kcal/mol

Reactions of C#C/C(=C\C)SCC
- C#CC(=S)CC.C=C: ΔE 26 ± 1 kcal/mol; barrier 49 ± 1 kcal/mol
- C=C=C(C=C)SCC: ΔE 2 ± 1 kcal/mol; barrier 50 ± 1 kcal/mol
- C=C1CCS/C1=C/C: ΔE -31 ± 1 kcal/mol; barrier 67 ± 2 kcal/mol
- C#C[C-](CC)/[S+]=C/C: ΔE 31 ± 1 kcal/mol; barrier 75 ± 2 kcal/mol

Reactions of C[C@H]1CSO[C@H]1S
- CC(C=S)CSO: ΔE 9 ± 1 kcal/mol; barrier 36 ± 1 kcal/mol
- CC(C=O)CSS: ΔE -14 ± 1 kcal/mol; barrier 56 ± 2 kcal/mol
- C[C@@H](C=S)[C@@H](O)S: ΔE -1 ± 1 kcal/mol; barrier 74 ± 1 kcal/mol
- CCCSOC=S: ΔE 6 ± 1 kcal/mol; barrier 78 ± 1 kcal/mol
- CC1CSOC1=S.[H][H]: ΔE 21 ± 1 kcal/mol; barrier 79 ± 1 kcal/mol

Reactions of C=C(CC)N1CC1OC
- CCC1=NC(OC)CC1: ΔE -40 ± 1 kcal/mol; barrier 43 ± 2 kcal/mol
- CC/C(C)=N/C=C\OC: ΔE -17 ± 1 kcal/mol; barrier 49 ± 2 kcal/mol
- C=C(/N=C(\C)CC)OC: ΔE -23 ± 1 kcal/mol; barrier 56 ± 2 kcal/mol
- COC(C)N=C1CCC1: ΔE -14 ± 1 kcal/mol; barrier 66 ± 2 kcal/mol
- C=C(CC)[NH+]1[CH-]C1OC: ΔE 49 ± 1 kcal/mol; barrier 72 ± 1 kcal/mol
- C=C([CH-]C)[NH+]1CC1OC: ΔE 62 ± 1 kcal/mol; barrier 78 ± 1 kcal/mol

Reactions of C1=NPCCC1.CC(C)C1=NOS1
- C1=[N+]=PCCC1.CC(C)/C([S-])=N/O: ΔE 7 ± 2 kcal/mol; barrier 25 ± 1 kcal/mol
- CC(C)C1(N2C=CCCP2)NOS1: ΔE -2 ± 1 kcal/mol; barrier 42 ± 1 kcal/mol
- CC(C)/C=N/OSP1CCCC=N1: ΔE -33 ± 1 kcal/mol; barrier 52 ± 2 kcal/mol

Reactions of C=C(C)C/C([O-])=C/C(C)=O
- C=C([CH2-])CC(=O)CC(C)=O: ΔE 35 ± 1 kcal/mol; barrier 49 ± 1 kcal/mol
- CC(=O)C1C[C-](C)CC1=O: ΔE 38 ± 1 kcal/mol; barrier 50 ± 1 kcal/mol
- C=C(C)/C=C(/[O-])CC(C)=O: ΔE 12 ± 1 kcal/mol; barrier 68 ± 1 kcal/mol
- C=[C-]CC(=O)C(C)C(C)=O: ΔE 53 ± 1 kcal/mol; barrier 106 ± 1 kcal/mol

Reactions of CC1SC1(C)C
- CC(C)=C(C)S: ΔE 4 ± 1 kcal/mol; barrier 54 ± 2 kcal/mol
- C=C(C)C(C)S: ΔE 6 ± 1 kcal/mol; barrier 57 ± 1 kcal/mol
- C=CC(C)(C)S: ΔE 7 ± 1 kcal/mol; barrier 61 ± 1 kcal/mol
- C/C=C(\C)SC: ΔE 7 ± 1 kcal/mol; barrier 77 ± 2 kcal/mol
- CC1(C)CCS1: ΔE 3 ± 1 kcal/mol; barrier 79 ± 2 kcal/mol

Reactions of CC1=CC(C)(C)CC=C1
- CC1=CC=CC(C)(C)C1: ΔE -1 ± 1 kcal/mol; barrier 44 ± 1 kcal/mol
- CC1=CC(C)CC(C)=C1: ΔE -2 ± 1 kcal/mol; barrier 61 ± 1 kcal/mol
- CC1=CCC[C@]2(C)C[C@H]12: ΔE 8 ± 1 kcal/mol; barrier 64 ± 1 kcal/mol
- CC1=CC[C@H]2[C@@H]1C2(C)C: ΔE 11 ± 1 kcal/mol; barrier 64 ± 1 kcal/mol